Calculated reactions, lowest barriers found (gas phase, electronic energies; products apart, ions in contact; closed-shell steps only)

# CC1([Si](C)(C)C)OCCO1

| product | barrier (kcal/mol) | reaction energy (kcal/mol) | kind |
|---|---|---|---|
| C=C(OCCO)[Si](C)(C)C | 60.0 ± 0.7 | 8.2 ± 0.7 |  |
| CC(OCC=O)[Si](C)(C)C | 73.8 ± 0.7 | 7.2 ± 0.7 |  |
| CC(=O)[Si](C)(C)C.CC=O | 78.2 ± 0.7 | 6.6 ± 0.7 | loss of acetaldehyde |
| C[Si](C)(C)C1COCCO1 | 93.0 ± 0.7 | 4.3 ± 0.7 |  |
| C=[Si](C)C.CC1OCCO1 | 93.8 ± 0.7 | 48.4 ± 0.7 |  |

* * *

# CC1(CCl)OCCO1

| product | barrier (kcal/mol) | reaction energy (kcal/mol) | kind |
|---|---|---|---|
| CC1(Cl)COCCO1 | 54.0 ± 0.6 | 0.6 ± 0.6 |  |
| CCC1(Cl)OCCO1 | 64.9 ± 0.6 | -5.2 ± 0.6 |  |
| C/C(=C\Cl)OCCO | 67.4 ± 0.6 | 14.3 ± 0.6 |  |
| C=C(CCl)OCCO | 67.5 ± 0.6 | 16.4 ± 0.6 |  |
| C/C(=C/Cl)OCCO | 69.8 ± 0.6 | 16.1 ± 0.6 |  |
| C1CO1.CC(=O)CCl | 81.2 ± 0.6 | 33.9 ± 0.6 |  |
| CC(=O)CCl.CC=O | 82.1 ± 0.6 | 7.6 ± 0.6 | loss of acetaldehyde |
| C[C@@H]1OCCO[C@@H]1Cl | 104.6 ± 0.6 | 1.9 ± 0.6 |  |

* * *

# C=CCC1(C)OCCO1

| product | barrier (kcal/mol) | reaction energy (kcal/mol) | kind |
|---|---|---|---|
| C=C1OCCO1.C=CC | 65.4 ± 0.4 | 23.8 ± 0.4 | loss of propene |
| C=CCC(=C)OCCO | 65.8 ± 0.4 | 16.2 ± 0.4 |  |
| C=CCC(C)=O.CC=O | 82.7 ± 0.4 | 6.4 ± 0.4 | loss of acetaldehyde |
| C[C@@]12CCC[C@@H](CO1)O2 | 98.8 ± 0.6 | -23.3 ± 0.4 |  |
| C1CCC2(C1)OCCO2 | 108.7 ± 0.5 | -14.0 ± 0.4 |  |

* * *

# CC1(CO)OCCO1

| product | barrier (kcal/mol) | reaction energy (kcal/mol) | kind |
|---|---|---|---|
| C=C(CO)OCCO | 64.8 ± 0.3 | 17.4 ± 0.3 |  |
| CC1(O)COCCO1 | 78.5 ± 0.4 | -3.5 ± 0.3 |  |
| CC(=O)CO.CC=O | 80.5 ± 0.4 | 4.9 ± 0.3 | loss of acetaldehyde |
| C1CO1.CC(=O)CO | 81.5 ± 0.3 | 31.3 ± 0.3 |  |

* * *

# Cc1ccc(C(C)[O-])cc1

| product | barrier (kcal/mol) | reaction energy (kcal/mol) | kind |
|---|---|---|---|
| Cc1c[c-]c(C(C)O)cc1 | 18.0 ± 0.4 | 15.2 ± 0.4 | [1,4] hydrogen shift |
| [CH2-]C(O)c1ccc(C)cc1 | 39.4 ± 0.4 | 25.2 ± 0.5 | [1,3] hydrogen shift |
| Cc1ccc([C-](C)O)cc1 | 49.5 ± 0.5 | 15.9 ± 0.5 | [1,2] hydrogen shift |

* * *

# CC([O-])S(C)(=O)=O

| product | barrier (kcal/mol) | reaction energy (kcal/mol) | kind |
|---|---|---|---|
| [CH2-]C(O)S(C)(=O)=O | 46.5 ± 0.5 | 33.2 ± 0.5 | [1,3] hydrogen shift |

* * *

# CC([O-])CCO

| product | barrier (kcal/mol) | reaction energy (kcal/mol) | kind |
|---|---|---|---|
| CC(O)CC[O-] | 1.4 ± 0.2 | 0.7 ± 0.2 | [1,5] hydrogen shift |
| CC(O)C[CH-]O | 39.9 ± 0.2 | 39.6 ± 0.2 | [1,4] hydrogen shift |
| [CH2-]C(O)CCO | 44.3 ± 0.2 | 31.6 ± 0.2 | [1,3] hydrogen shift |
| CC(O)[CH-]CO | 46.1 ± 0.2 | 29.1 ± 0.2 | [1,3] hydrogen shift |

* * *

# CC([O-])Cc1ccccc1

| product | barrier (kcal/mol) | reaction energy (kcal/mol) | kind |
|---|---|---|---|
| CC(O)Cc1[c-]cccc1 | 13.9 ± 0.4 | 13.2 ± 0.4 | [1,5] hydrogen shift |
| CC(O)[CH-]c1ccccc1 | 30.7 ± 0.4 | 3.7 ± 0.4 | [1,3] hydrogen shift |
| [CH2-]C(O)Cc1ccccc1 | 40.1 ± 0.4 | 26.6 ± 0.4 | [1,3] hydrogen shift |
| C=CC.[O-]c1ccccc1 | 48.2 ± 0.4 | -3.7 ± 0.4 | loss of propene |
| C[C-](O)Cc1ccccc1 | 57.3 ± 0.4 | 33.7 ± 0.4 | [1,2] hydrogen shift |
| CC(O)Cc1c[c-]ccc1 | 68.8 ± 0.4 | 24.1 ± 0.4 | hydrogen shift |
| [CH-]=C/C=C\C1=COC(C)C1 | 79.5 ± 0.5 | 67.5 ± 0.4 | shift of a group |